Isomers, calculated energies in kJ/mol (electronic energies, gas phase; best shapes found; from a machine-learned potential, ±1.9 kJ/mol)

isomer,energy
CCOC=C=C(O)CC=O,0
CCOC#CC(=O)CCO,20
CCOC#CC1(O)CCO1,102

isomer,energy
FC1=NOCCC1,0
C/C=C\C(F)=N/O,31
CC/C=C(/F)N=O,103